Lowest calculated barriers found (gas phase, electronic energies; reactants and products apart; closed-shell steps only; from a machine-learned potential)

CC1(F)NCON1
  CC1=NOCN1.F   barrier 121 ± 2 kJ/mol, energy change 14 ± 2 kJ/mol  (loss of hydrogen fluoride)
  CC1=NCON1.F   barrier 139 ± 2 kJ/mol, energy change 31 ± 2 kJ/mol  (loss of hydrogen fluoride)
  C=[NH+]C(C)(F)N[O-]   barrier 239 ± 9 kJ/mol, energy change 236 ± 9 kJ/mol  (ring opening)
  C=NC(C)(F)NO   barrier 274 ± 2 kJ/mol, energy change 38 ± 2 kJ/mol
  C/C(F)=N\CON   barrier 278 ± 2 kJ/mol, energy change 50 ± 2 kJ/mol
  C/C(F)=N/OCN   barrier 285 ± 2 kJ/mol, energy change 10 ± 2 kJ/mol
CC1(Cl)OP1.ClC1CC=CN1
  C[C@]1(Cl)OP1[C@@H]1CC[C@@H](Cl)N1   barrier 102 ± 3 kJ/mol, energy change -111 ± 3 kJ/mol  (addition)
CNC(SN)C(C)(C)N
  C/N=C/C(C)(C)N.NS   barrier 196 ± 3 kJ/mol, energy change 76 ± 3 kJ/mol
  CN[C@H](C)[C@@](C)(N)SN   barrier 318 ± 3 kJ/mol, energy change -5 ± 3 kJ/mol
  C=C(C)C(NC)SN.N   barrier 322 ± 3 kJ/mol, energy change 76 ± 3 kJ/mol  (loss of ammonia)
N/N=C\O.O=C(S)C1=C=[PH2]1
  N=N[C@H](O)[C@]1(C(=O)S)CP1   barrier 115 ± 3 kJ/mol, energy change -288 ± 3 kJ/mol
CC(C)N(O)C(=O)O
  CC(C)NO.O=C=O   barrier 169 ± 2 kJ/mol, energy change -2 ± 2 kJ/mol  (loss of carbon dioxide)
  CC(C)[NH+]([O-])C(=O)O   barrier 240 ± 2 kJ/mol, energy change 127 ± 2 kJ/mol  ([1,2] hydrogen shift)
  C=CC.ON=C(O)O   barrier 269 ± 2 kJ/mol, energy change 145 ± 2 kJ/mol  (loss of propene)
  CC(C)=NC(=O)O.O   barrier 289 ± 2 kJ/mol, energy change -100 ± 2 kJ/mol  (loss of water)
CC(O)CCSO
  CC(O)CC=S.O   barrier 244 ± 2 kJ/mol, energy change 11 ± 2 kJ/mol  (loss of water)
  CC1CCSO1.O   barrier 245 ± 9 kJ/mol, energy change 12 ± 2 kJ/mol  (loss of water)
  C=CC(C)O.OS   barrier 246 ± 2 kJ/mol, energy change 114 ± 2 kJ/mol
  C=CCCSO.O   barrier 298 ± 2 kJ/mol, energy change 60 ± 2 kJ/mol  (loss of water)
  C/C=C/CSO.O   barrier 302 ± 2 kJ/mol, energy change 55 ± 2 kJ/mol  (loss of water)
  C.O=CCCSO   barrier 375 ± 2 kJ/mol, energy change 48 ± 2 kJ/mol  (loss of methane)
  CC=O.CCSO   barrier 378 ± 2 kJ/mol, energy change 57 ± 2 kJ/mol  (loss of acetaldehyde)
C=C(C)C(F)C(C)=O
  C=C=O.CC(C)=CF   barrier 284 ± 2 kJ/mol, energy change 111 ± 2 kJ/mol  (loss of ketene)
  CC1=C(F)C(C)OC1   barrier 289 ± 9 kJ/mol, energy change 23 ± 2 kJ/mol
  C=C(C)/C(F)=C(/C)O   barrier 290 ± 2 kJ/mol, energy change 40 ± 2 kJ/mol  ([1,3] hydrogen shift)
  CC(=O)[C@]1(F)C[C@@H]1C   barrier 292 ± 3 kJ/mol, energy change 23 ± 2 kJ/mol
  C=C(C)C(F)C(=C)O   barrier 299 ± 2 kJ/mol, energy change 47 ± 2 kJ/mol  ([1,3] hydrogen shift)
  C=C1OC[C@H](C)[C@@H]1F   barrier 316 ± 9 kJ/mol, energy change 14 ± 2 kJ/mol
  C=C1CO[C@H](C)[C@H]1F   barrier 343 ± 9 kJ/mol, energy change 33 ± 2 kJ/mol
CC(C)OCC#CS
  CC(C)OCC=C=S   barrier 189 ± 2 kJ/mol, energy change -59 ± 2 kJ/mol
  C=C=C=S.CC(C)O   barrier 192 ± 2 kJ/mol, energy change 49 ± 2 kJ/mol
  C=C=CS.CC(C)=O   barrier 193 ± 2 kJ/mol, energy change -6 ± 2 kJ/mol  (loss of acetone)